Easiest reactions found, calculated (electronic energies, gas phase; relative to the pair in contact; products in contact)

# C=C[O-].O=C1C=CC(=O)C([N+](=O)[O-])=C1

| product | barrier (kJ/mol) | reaction energy (kJ/mol) |
|---|---|---|
| C=CO.O=C1C=C=C([O-])C=C1[N+](=O)[O-] | 41 ± 9 | 38 ± 9 |

---

# CC(=O)OC1=CC(=O)C=CC1=O.CC(=O)[O-]

| product | barrier (kJ/mol) | reaction energy (kJ/mol) |
|---|---|---|
| CC(=O)OC1=CC(OC(C)=O)C(=O)C=C1[O-] | 34 ± 3 | -46 ± 3 |
| CC(=O)OC1(OC(C)=O)C=C([O-])C=CC1=O | 42 ± 3 | 27 ± 3 |
| CC(=O)OC1=C([O-])C=CC(=O)C1OC(C)=O | 44 ± 3 | 23 ± 3 |
| CC(=O)OC1=CC([O-])=CC(OC(C)=O)C1=O | 45 ± 3 | 33 ± 3 |

---

# CC(=O)[O-].O=C1C=CC(=O)C(c2ccc(F)cc2)=C1

| product | barrier (kJ/mol) | reaction energy (kJ/mol) |
|---|---|---|
| CC(=O)OC1C=C([O-])C(c2ccc(F)cc2)=CC1=O | 29 ± 6 | 22 ± 6 |

---

# C=C(C)C1=CC(=O)C=CC1=O.CC(=O)[O-]

| product | barrier (kJ/mol) | reaction energy (kJ/mol) |
|---|---|---|
| C=C(C)C1=CC([O-])=CC(OC(C)=O)C1=O | 49 ± 3 | 33 ± 3 |
| C=C(C)C1(OC(C)=O)C=C([O-])C=CC1=O | 59 ± 3 | 46 ± 3 |